Easiest reactions found, calculated (gas phase, electronic energies; relative to separate molecules; products apart, ions in contact; closed-shell steps only)

**CC[C@]1(C(C)=O)C[C@H](C)P1**
1. C=CC.CCC(=P)C(C)=O; Ea = 64.3 ± 2.1 kcal/mol   ΔE = 29.4 ± 0.7 kcal/mol  (retro-[2+2] cycloaddition)
2. CC=O.CCC1=PC(C)C1; Ea = 69.1 ± 0.7 kcal/mol   ΔE = 27.9 ± 0.7 kcal/mol  (loss of acetaldehyde)
3. C=C(O)[C@@]1(CC)C[C@H](C)P1; Ea = 70.3 ± 0.7 kcal/mol   ΔE = 14.9 ± 0.7 kcal/mol  ([1,3] hydrogen shift)
4. C.CCC1=PC(C)C1.[C-]#[O+]; Ea = 78.6 ± 0.7 kcal/mol   ΔE = 25.4 ± 0.7 kcal/mol
5. C.CCC1(C(C)=O)CC=P1; Ea = 96.5 ± 2.1 kcal/mol   ΔE = 21.1 ± 0.7 kcal/mol  (loss of methane)
6. C/C=P/C(C)(CC)C(C)=O; Ea = 108.8 ± 0.7 kcal/mol   ΔE = 6.2 ± 0.7 kcal/mol
**C=C(N)c1ccns1.ON1CPSC1**
1. CC(=[NH2+])c1ccns1.[O-]N1CPSC1; Ea = 32.3 ± 1.0 kcal/mol   ΔE = 20.5 ± 2.2 kcal/mol  (hydrogen transfer between molecules)
2. C=C(N)[C@H]1SN=C[C@@H]1ON1CPSC1; Ea = 69.4 ± 1.0 kcal/mol   ΔE = 8.2 ± 1.0 kcal/mol  (addition)
**CC1C=C(F)NC1**
1. CC1[CH-][NH+]=C(F)C1; Ea = 65.2 ± 0.5 kcal/mol   ΔE = 35.0 ± 0.5 kcal/mol  (hydrogen shift)
2. C[C@H]1C[C@H]1C(=N)F; Ea = 68.5 ± 2.1 kcal/mol   ΔE = 3.0 ± 0.5 kcal/mol  ([1,3] shift of a group)
3. C.FC1=NCC=C1; Ea = 76.3 ± 0.5 kcal/mol   ΔE = 5.1 ± 0.5 kcal/mol  (loss of methane)
4. C[C@H]1CN2[C@@H]1[C@H]2F; Ea = 78.6 ± 0.5 kcal/mol   ΔE = 33.4 ± 0.5 kcal/mol
5. CC1C=C=NC1.F; Ea = 91.8 ± 0.5 kcal/mol   ΔE = 73.2 ± 2.1 kcal/mol  (loss of hydrogen fluoride)
**CCC(O)C(O)=C(C)C**
1. C=C.CC(C)/C(O)=C\O; Ea = 66.9 ± 0.4 kcal/mol   ΔE = 32.0 ± 0.4 kcal/mol  (loss of ethylene)
2. C=C(C)/C(O)=C/CC.O; Ea = 70.3 ± 0.4 kcal/mol   ΔE = 11.2 ± 0.4 kcal/mol  (loss of water)
3. CC.CC(C)=C(O)C=O; Ea = 95.1 ± 0.4 kcal/mol   ΔE = 7.3 ± 0.4 kcal/mol  (loss of ethane)
**N/C(CO)=N\O.N=C=CCOF**
1. N=C(CCOF)C(N)(CO)N=O; Ea = 40.8 ± 0.8 kcal/mol   ΔE = -9.2 ± 0.8 kcal/mol  (addition)
**CC1OC=CCC1=O**
1. C=CC(=O)CCC=O; Ea = 55.9 ± 0.3 kcal/mol   ΔE = 3.3 ± 0.3 kcal/mol
2. C[C@H]1C(=O)C[C@@H]1C=O; Ea = 56.2 ± 2.0 kcal/mol   ΔE = 5.6 ± 0.3 kcal/mol  ([1,3] shift of a group)
3. CC1OC=CC=C1O; Ea = 68.6 ± 0.3 kcal/mol   ΔE = 6.9 ± 0.3 kcal/mol  ([1,3] hydrogen shift)
4. C=CC(=O)C/C=C\O; Ea = 69.6 ± 0.3 kcal/mol   ΔE = 9.6 ± 0.3 kcal/mol
5. CC1=C(O)CC=CO1; Ea = 72.2 ± 0.4 kcal/mol   ΔE = 7.5 ± 0.3 kcal/mol  ([1,3] hydrogen shift)
**C=C/C(CC)=C(\C)CSSC**
1. C=C(CSSC)/C(=C\C)CC; Ea = 39.2 ± 0.8 kcal/mol   ΔE = 2.1 ± 0.8 kcal/mol  ([1,5] hydrogen shift)
2. C=C/C(CC)=C(\C)CS.C=S; Ea = 73.6 ± 0.8 kcal/mol   ΔE = 32.9 ± 0.8 kcal/mol
3. C=C[C@]1(CC)CSSC[C@H]1C; Ea = 99.1 ± 0.8 kcal/mol   ΔE = -13.1 ± 0.8 kcal/mol
**C=C1OC(C)=CC1NC**
1. C=C1C=CC(C)O1.C=N; Ea = 54.8 ± 0.6 kcal/mol   ΔE = 16.1 ± 0.6 kcal/mol
2. C/N=C1\C=C(C)OC1C; Ea = 63.8 ± 0.6 kcal/mol   ΔE = -14.8 ± 0.6 kcal/mol
3. C=C/C(=C\C(C)=O)NC; Ea = 81.7 ± 0.7 kcal/mol   ΔE = -8.5 ± 0.7 kcal/mol
4. C=C1O[C@]2(C)[C@@H](NC)[C@H]12; Ea = 85.1 ± 0.6 kcal/mol   ΔE = 33.4 ± 0.6 kcal/mol
5. C=C=CC(NC)C(=C)O; Ea = 88.5 ± 0.6 kcal/mol   ΔE = 25.0 ± 0.7 kcal/mol